Calculated reaction path (gas phase, electronic energies; ±0.5 kcal/mol)

C[BH2-]/[NH+]=C/CSC → CBNCCSC ([1,3] hydrogen shift)

Reactant (Å):
C 0.656 -0.470 0.077
C 1.596 -0.163 -1.048
N -0.573 -0.153 0.096
S 0.942 0.933 -2.313
C 1.050 2.496 -1.418
H 1.042 -1.000 0.943
H 2.520 0.251 -0.640
H 1.866 -1.098 -1.543
H -0.878 0.334 -0.746
H 2.082 2.699 -1.139
H 0.416 2.497 -0.534
H 0.709 3.270 -2.101
C -1.661 -2.031 1.555
B -1.639 -0.442 1.277
H -1.966 -2.612 0.679
H -0.698 -2.431 1.891
H -2.377 -2.255 2.347
H -1.226 0.208 2.215
H -2.681 -0.002 0.849

Transition state (Å), 21.6 kcal/mol above it:
C 0.606 -0.938 -0.254
C 1.612 -0.024 -0.902
N -0.605 -1.183 -0.685
S 0.961 1.113 -2.130
C 0.339 2.419 -1.053
H 1.010 -1.622 0.488
H 2.169 0.516 -0.137
H 2.325 -0.667 -1.423
H -0.835 -0.541 -1.443
H 1.159 2.884 -0.512
H -0.403 2.033 -0.360
H -0.122 3.156 -1.706
C -1.493 -1.586 1.837
B -1.001 -0.475 0.817
H -2.422 -2.042 1.495
H -0.767 -2.394 1.956
H -1.672 -1.169 2.830
H 0.028 0.130 1.192
H -1.708 0.419 0.436

Product (Å), at -34.4 kcal/mol:
C 0.276 -0.062 0.405
C 1.272 -0.125 -0.745
N -1.094 -0.109 -0.055
S 1.129 1.243 -1.917
C 1.807 2.573 -0.909
H 0.452 -0.907 1.068
H 2.293 -0.152 -0.362
H 1.102 -1.028 -1.331
H -1.294 0.606 -0.738
H 2.821 2.334 -0.595
H 1.187 2.776 -0.038
H 1.832 3.463 -1.533
C -1.945 -2.173 1.334
B -2.109 -0.994 0.306
H -2.296 -3.104 0.883
H -0.937 -2.344 1.711
H -2.596 -2.001 2.193
H 0.450 0.845 0.989
H -3.167 -0.811 -0.222

Changing bonds at start, saddle and product (Å; atoms numbered as listed): B14–H18 1.21, 1.25, 3.22; C1–H18 2.93, 1.89, 1.09